Easiest reactions found, calculated (gas phase, no zero-point energy; products apart; from a machine-learned potential, ±0.02 eV)

product, reaction energy, barrier (eV)

# C=CC(F)O/C=C/O
O=CC(O)C/C=C/F	-0.68	1.42  ([3,3] sigmatropic shift)
C=CC(=O)F.C=CO	-0.54	3.23